Computed reactions, easiest found (gas phase, no zero-point energy; reactants and products apart; closed-shell steps only; from a machine-learned potential)

product, barrier, reaction energy (kJ/mol)

# OC1NCCO1
O=CNCCO	152 ± 2	-43 ± 2
NCCOC=O	153 ± 2	-26 ± 2
C1=NCCO1.O	197 ± 2	+27 ± 2  (loss of water)
O/C=N\CCO	255 ± 2	+14 ± 2
O/C=N/CCO	256 ± 2	+8 ± 2
C=CNC(O)O	356 ± 2	+13 ± 2

---

# COC(C)C(=O)ON(C)C=N
COC(C)C(=O)/[NH+]=C/N(C)[O-]	153 ± 3	-37 ± 3  ([1,4] shift of a group)
C=NC=N.COC(C)C(=O)O	205 ± 3	-78 ± 3
C/N=C\NOC(=O)C(C)OC	228 ± 3	+17 ± 3  ([3,3] sigmatropic shift)
CN=C=N.COC(C)C(=O)O	247 ± 3	-107 ± 3
CO/C(C)=C(/O)ON(C)C=N	326 ± 3	+102 ± 3  ([1,3] hydrogen shift)

---

# C=COC(=O)F
C#C.O=C(O)F	238 ± 2	+121 ± 2  (loss of acetylene)
O=CCC(=O)F	241 ± 2	-26 ± 2  ([1,3] shift of a group)
C=CF.O=C=O	278 ± 2	-35 ± 2  (loss of carbon dioxide)

---

# O=C/C=C1\CC(=O)S1
O=C1C=C(/C=C\O)S1	134 ± 2	+45 ± 2  ([1,5] hydrogen shift)
O=C=CC(=S)CC=O	331 ± 2	+47 ± 2
O=C/C=C1\C=C(O)S1	359 ± 2	+98 ± 2  ([1,3] hydrogen shift)

---

# C=CON1C=CO1.C[C@H]1C(=O)[C@@H]1F
C[C@H](OC1=C(F)[C@H]1C)ON1C=CO1	185 ± 4	-4 ± 4  (addition)

---

# C[SiH2]C(C=O)N(C)C#N
CN1[C]N[Si@H](C)[C@H]1C=O	232 ± 3	-45 ± 3
C=NC#N.C[SiH2]/C=C\O	245 ± 3	+92 ± 3
CN(C#N)C=C=O.C[SiH3]	263 ± 3	+154 ± 3
CN=C=N.C[SiH2]C=C=O	274 ± 3	+40 ± 3
C/[SiH]=C/N(C)C#N.C=O	274 ± 3	+200 ± 3  (loss of formaldehyde)
C[SiH-]C(C=O)[NH+](C)C#N	280 ± 3	+277 ± 3  ([1,3] hydrogen shift)
CN=C=NO/C=C\[SiH2]C	288 ± 3	+224 ± 3  ([3,3] sigmatropic shift)